Hydrogen transfer between molecules, calculated barrier and reaction energy (gas phase, no zero-point energy; relative to the pair in contact; products in contact; machine-learned potential)

(barrier, reaction energy; kcal/mol)
C=C/C=C/CC.[OH3+] → C[CH+]/C=C/CC.O: 0.2 ± 0.3, -16.5 ± 0.3
C=C(C)CCl.[OH-] → C=C(C)[CH-]Cl.O: 2.7 ± 0.4, -2.9 ± 0.4
C=C/C=C/c1ccc(F)cc1.C[O-] → C=C/C=[C-]/c1ccc(F)cc1.CO: 3.3 ± 0.9, 1.5 ± 0.9
C=C/C=C/C#N.[OH-] → C=C/[C-]=C/C#N.O: 3.6 ± 0.5, -1.1 ± 0.5
C/C=C\C.C[O-] → CO.[CH2-]/C=C\C: 5.2 ± 0.2, 2.0 ± 0.3
C=CC.C[O-] → C=C[CH2-].CO: 5.2 ± 0.2, 1.6 ± 0.2
C=C(C)c1ccc(C(F)(F)F)cc1.[OH-] → C=C(C)c1[c-]cc(C(F)(F)F)cc1.O: 6.9 ± 1.0, 5.6 ± 1.0
C=C/C=C/Br.[OH-] → C=C/[C-]=C/Br.O: 7.2 ± 0.4, 1.5 ± 0.4
C#CC(=C)C.[OH-] → C#CC(=[CH-])C.O: 7.5 ± 0.3, 5.8 ± 0.2
C=C/C=C/C.C[O-] → C=C/[C-]=C/C.CO: 8.1 ± 0.3, 7.2 ± 0.3
C/C=C/c1ccncc1.[OH-] → CC=C=C1C=C[N-]C=C1.O: 8.9 ± 0.7, 3.5 ± 0.7
C=C/C=C/c1ccco1.[OH-] → C=[C-]/C=C/c1ccco1.O: 9.8 ± 0.4, 3.8 ± 0.4
C=C/C=C/S.[NH4+] → C/C=C/C=[SH+].N: 11.9 ± 0.4, 6.3 ± 0.4
C=C/C=C/C#CC.[CH2-]C#N → C=CC=C=C=[C-]C.CC#N: 13.7 ± 0.7, 6.9 ± 0.7
C=C(C)C=O.[CH2-]C#N → CC#N.[CH-]=C(C)C=O: 18.7 ± 0.6, 13.5 ± 0.6